CS/C=C/C#N with 8 partners: lowest computed barriers found (gas phase, electronic energies; relative to separate molecules; closed-shell steps only)

| partner | products | barrier (kcal/mol) | reaction energy (kcal/mol) |
|---|---|---|---|
| methanethiol | CSC(C=C=N)SC | 45 ± 1 | 5 ± 1 |
| trimethylphosphine | CSC(C=C=N)CP(C)C | 80 ± 2 | 7 ± 1 |
| hydrogen chloride | CS/C=C/C(=N)Cl | 30 ± 1 | -6 ± 1 |
| furan | CS[C@H]1C=C=N[C@@H]2C=CO[C@@H]21 | 44 ± 1 | 32 ± 1 |
| vinyl alcohol | CSC(CC#N)CC=O | 29 ± 1 | -30 ± 1 |
| N,N-dimethylvinylamine | CS[C@H]1[C@H](C#N)C[C@H]1N(C)C | 39 ± 2 | -18 ± 1 |
| methylborane | CBC(C#N)CSC | -2 ± 1 | -30 ± 1 |
| phosphine | CSC(P)CC#N | 44 ± 2 | -21 ± 1 |